Isomers by computed energy, kcal/mol (gas phase, no zero-point energy; best shapes found; ±0.5 kcal/mol)

| isomer | energy |
|---|---|
| NCC(O)OCCl | 0 |
| NC(CO)OCCl | 2 |
| [NH3+]C[C-](O)OCCl | 70 |